Calculated relative energies of isomers, kcal/mol (electronic energies, gas phase; best shapes found; machine-learned potential, ±0.6 kcal/mol)

| isomer | energy |
|---|---|
| N=NC#CC(=O)C/C=N/N | 0 |
| N=NC#CC(=O)CCN=N | 5 |
| N=NC1=C=C([O-])CCN=[NH+]1 | 19 |

---

| isomer | energy |
|---|---|
| CCC1(O)C=CNC1 | 0 |
| C=C1NCC1(O)CC | 20 |
| C#CC(O)(CC)CN | 27 |
| CCC(=C=CO)CN | 30 |
| C=C1OC1(CC)CN | 31 |

---

| isomer | energy |
|---|---|
| CC(N=C=O)Oc1ccccc1 | 0 |
| N=CCC(=O)Oc1ccccc1 | 5 |
| O=C1CC(Oc2ccccc2)N1 | 9 |
| N=C(CC=O)Oc1ccccc1 | 13 |
| NC(C=C=O)Oc1ccccc1 | 23 |
| OC1=NC(Oc2ccccc2)C1 | 25 |

---

| isomer | energy |
|---|---|
| CCC(C)N=C=O | 0 |
| NC1CCC(=O)C1 | 4 |
| CCC1CC(=O)N1 | 9 |
| CCC1CC(O)=N1 | 24 |
| CCC(N)C=C=O | 26 |
| CCC1C=C(O)N1 | 41 |
| C=C([O-])/[NH+]=C/CC | 42 |

---

| isomer | energy |
|---|---|
| COc1ccc(C(CF)N=C=O)cc1 | 0 |
| COc1ccc([C@H]2NC(=O)[C@H]2F)cc1 | 11 |
| COc1ccc(/C=[NH+]\C([O-])=C\F)cc1 | 47 |

---

| isomer | energy |
|---|---|
| NC1CNC1=O | 0 |
| NC1CN=C1O | 16 |
| NCC(N)=C=O | 20 |
| NC1=C(O)NC1 | 30 |
| C/N=C1/OC1N | 31 |
| [NH3+]C1CN=C1[O-] | 46 |

---

| isomer | energy |
|---|---|
| C[C@H]1NC(=O)C[C@H]1F | 0 |
| C[C@H]1NC(=O)[C@H]1CF | 21 |
| C[C@H]1N=C(O)[C@H]1CF | 37 |
| CC(N)C(=C=O)CF | 37 |

---

| isomer | energy |
|---|---|
| O=C=NC(CC(F)F)c1ccccc1 | 0 |
| O=C1N[C@H](c2ccccc2)[C@@H]1C(F)F | 9 |
| OC1=N[C@H](c2ccccc2)[C@@H]1C(F)F | 24 |
| O=C(C=C(F)F)N/C=C1/C=CC=CC1 | 38 |

---

| isomer | energy |
|---|---|
| C=CC(C)CNC=O | 0 |
| C=CC(C)COC=N | 16 |
| C=CC1CNCOC1 | 16 |
| C=CC(CO)CN=C | 27 |
| C=CCCOCN=C | 36 |
| [CH]NCC(C=C)CO | 60 |

---

| isomer | energy |
|---|---|
| C=C(N)C1(OC)CCCC1 | 0 |
| C=C(N)[C@H]1CCC[C@H]1OC | 1 |
| CO[C@]12CCC[C@H]1[C@@]2(C)N | 12 |
| [CH-]=C([NH3+])C1(OC)CCCC1 | 70 |